Substituent effects on [R]CN(C)[N+](=O)[O-] ([1,3] shift of a group), computed (electronic energies, gas phase; closed-shell steps only; lowest routes found; machine-learned potential, ±3 kJ/mol)

R = dihydroxyboryl: CN(CB(O)O)[N+](=O)[O-] → C/N=[N+](\[O-])OCB(O)O

| R | barrier relative to R = H (kJ/mol) | reaction energy (kJ/mol) |
|---|---|---|
| acetamido | -52 | +52 |
| 2-thienyl | -32 | +53 |
| phenyl | -27 | +54 |
| 4-methylphenyl | -27 | +52 |
| 4-chlorophenyl | -24 | +51 |
| mercapto | -21 | +59 |
| trimethylsilyl | -20 | +50 |
| silyl | -15 | +56 |
| cyclobutyl | -13 | +49 |
| allyl | -8 | +51 |
| dihydroxyboryl | -7 | +51 |
| 2-oxopropyl | -7 | +52 |
| fluoromethyl | -6 | +57 |
| methylsulfinyl | -5 | +62 |
| propargyl | -5 | +53 |
| hydroxymethyl | -2 | +51 |
| 2-hydroxyethyl | 0 | +59 |
| H | 0 | +52 |
| fluoro | +5 | +45 |
| acetyl | +9 | +60 |
| carboxy | +13 | +61 |
(R = H: 292 kJ/mol)